Calculated relative energies of isomers, kcal/mol (gas phase, no zero-point energy; best shapes found; machine-learned potential, ±0.5 kcal/mol)

C[C@@H]1O[C@@H](C)[C@H](O)O1 < C[C@@H](O)O[C@@H](C)C=O < C=C[C@H](O)O[C@H](C)O < C=CO[C@@H](O)[C@H](C)O < C=COC(C)C(O)O < C/C(=C\O)OC(C)O
0, 7, 12, 14, 15, 16

C=C(C)/C=C(\C)C(=S)COC < C=C(C=C(C)C)C(=S)COC < C=C(C)[C@@H]1S[C@@H](COC)C1=C < C=C(C(=S)COC)[C@@H]1C[C@H]1C
0, 1, 4, 10

CCO/C(CCl)=C(/C)CC < C=C(CC)C(Cl)COCC < CCO[C@@H]1[C@@H](Cl)[C@]1(C)CC
0, 3, 9

NC(=O)[C@H]1C[C@H]1O < N[C@]1(C=O)C[C@H]1O ≈ C[C@H]1O[C@@]1(N)C=O < NC1=C(O)CC1O < N=C1[C@H](O)C[C@H]1O ≈ N[C@@]1(O)C=C[C@H]1O < N=C1OC1CCO < N[C@@]12O[C@@H]1C[C@H]2O < [NH3+][C-]1OC1CC=O
0, 23, 23, 26, 28, 28, 35, 41, 83